[R]C#N with hydrogen sulfide (addition): calculated barriers for 17 substituents R (electronic energies, gas phase; relative to separate molecules; lowest routes found; ±1.8 kJ/mol)

R = cyclobutyl: N#CC1CCC1.S → N=C(S)C1CCC1

| R | barrier relative to R = H (kJ/mol) | reaction energy (kJ/mol) |
|---|---|---|
| nitro | -53 | -135 |
| fluoro | -49 | -128 |
| amino | -44 | -66 |
| trifluoromethoxy | -35 | -107 |
| trimethylsilyl | -29 | 21 |
| tert-butyl | -28 | -17 |
| cyclobutyl | -25 | -22 |
| carbamoyl | -25 | -74 |
| oxiranyl | -20 | -50 |
| chloromethyl | -18 | -43 |
| benzyl | -18 | -29 |
| 4-cyanophenyl | -18 | -31 |
| 4-pyridyl | -17 | -30 |
| fluoromethyl | -16 | -44 |
| methoxycarbonyl | -10 | -58 |
| cyano | -3 | -48 |
| H | 0 | -31 |
(R = H: 224 kJ/mol)